Lowest calculated barriers found (electronic energies, gas phase; reactants and products apart; from a machine-learned potential, ±3 kJ/mol)

# C[C@](O)(F)[C@@H](CN)PN

| product | barrier (kJ/mol) | reaction energy (kJ/mol) | kind |
|---|---|---|---|
| CC(=O)C(CN)PN.F | 145 | +35 | loss of hydrogen fluoride |
| C=C(O)C(CN)PN.F | 167 | +84 | loss of hydrogen fluoride |
| C/C(O)=C(/CN)PN.F | 223 | +72 | loss of hydrogen fluoride |
| C=CPN.CC(=O)F.N | 231 | +85 |  |
| C=C(PN)C(C)(O)F.N | 241 | +49 | loss of ammonia |
| C/C(F)=C(\CN)PN.O | 320 | +96 | loss of water |
| CC(=O)F.NCCPN | 360 | +29 |  |
| C=N.CC(O)(F)CPN | 429 | +90 |  |

* * *

# C1=C(C2CN2)S1.CC1CC12C=C2

| product | barrier (kJ/mol) | reaction energy (kJ/mol) | kind |
|---|---|---|---|
| CC1CC12C1C3[C-](C4CN4)[S+]3C12 | 29 | -138 | [2+2] cycloaddition |